Calculated reaction energies (gas phase, no zero-point energy; relative to separate molecules; closed-shell steps only; from a machine-learned potential, ±0.6 kcal/mol)

{
  "reactant": "C=COC.CP(C)CCl",
  "reactions_kcal_mol": [
    {
      "product": "CO[C@H](C)[C@@H](Cl)P(C)C",
      "reaction_energy": -22,
      "type": "addition"
    },
    {
      "product": "CCC(OC)P(C)CCl",
      "reaction_energy": -17
    },
    {
      "product": "C[OH+][CH-]CC(Cl)P(C)C",
      "reaction_energy": 61,
      "type": "addition"
    },
    {
      "product": "COCCC(Cl)P(C)C",
      "reaction_energy": -21,
      "type": "addition"
    },
    {
      "product": "COCCCP(C)CCl",
      "reaction_energy": -17,
      "type": "addition"
    }
  ]
}

* * *

{
  "reactant": "C=C(C)CCl.NO",
  "reactions_kcal_mol": [
    {
      "product": "CC(C)(CCl)ON",
      "reaction_energy": -21,
      "type": "addition"
    },
    {
      "product": "CC(C)(CCl)NO",
      "reaction_energy": -23,
      "type": "addition"
    },
    {
      "product": "CC(CCl)CNO",
      "reaction_energy": -19,
      "type": "addition"
    },
    {
      "product": "CC(CCl)CON",
      "reaction_energy": -16,
      "type": "addition"
    }
  ]
}